Isomers by computed energy, kJ/mol (gas phase, no zero-point energy; best shapes found; from a machine-learned potential)

O=CC/C=C/CC=O  0
O=CC/C=C/C1CO1  88 ± 1
O=CCC=C=CCO  95 ± 1
O/C=C/C=C/C1CO1  104 ± 1
O[C@@H]1C[C@@H]1/C=C1/CO1  191 ± 1

CC(=O)COCOCOc1ccccc1  0
O=CCCOCOCOc1ccccc1  33 ± 3
c1ccc(OCOCOCC2CO2)cc1  135 ± 3

CC(N)CCBCO  0
B[C@@H](O)CC[C@H](C)N  40 ± 2
BC(C)(N)CCCO  46 ± 2

C/C(=C\C(Br)=N\O)C(C)N  0
C/C(=C/C(Br)=[NH+]\[O-])C(C)N  53 ± 3
CC(=C=C(Br)NO)C(C)N  120 ± 3

COCC/C=C(/C=O)S(C)(=O)=O  0
COC/C=C/C(C=O)S(C)(=O)=O  3 ± 4
CO/C=C/[C@@H]1[C@@H](O)[C@H]1S(C)(=O)=O  38 ± 4
COC/C=C/C(C=O)=S(C)(=O)O  134 ± 4
C=S(=O)(O)C(C=O)/C=C/COC  200 ± 4
C=S1(=O)OC(O)C1/C=C/COC  217 ± 4

C=C(C=N)C(C)S  0
C[C@@H]1S[C@@H]2NC[C@H]12  75 ± 2
CC(S)=C1CNC1  77 ± 2
CC(S)C1=CNC1  88 ± 2

C=CCC(C=O)/C=C/B(O)O  0
O/C=C(/C=C/B(O)O)C1CC1  19 ± 3
O=CC(/C=C/B(O)O)C1CC1  23 ± 3
O=C[C@@H](C[C@@H]1OB1O)C1CC1  158 ± 3

N=CC([SiH3])CO  0
N[C@@H]1OC[C@H]1[SiH3]  41 ± 2
[NH2+]=CC([SiH2-])CO  111 ± 2

CC(=O)NC1C=CC(C=O)=C1  0
C#CC(C=O)/C=C/NC(C)=O  143 ± 3
C#CC(C=O)C/C=N/C(C)=O  171 ± 3
C#CC(C=O)/C=C/N=C(\C)O  189 ± 3
CC(=O)N/C=C/C1=C=COC1  245 ± 3
C#C/C(=C/[O-])C/C=[NH+]/C(C)=O  330 ± 9
C#C/C(=C/C=[NH+]\C(C)=O)C[O-]  353 ± 3

CP(C)COCOCCC#N  0
CC(C#N)OCOCP(C)C  14 ± 3
CP(C)COCOC1CC1=N  183 ± 3